Calculated relative energies of isomers, kJ/mol (gas phase, electronic energies; best shapes found; from a machine-learned potential, ±3 kJ/mol)

C=CC1CC(C)(C)NO1  0
C/C=C/CC(C)(C)N=O  43
C/C=C\CC(C)(C)N=O  46
C[C@H]1[C@H]2CC(C)(C)N1O2  56
C=C=CCC(C)(C)NO  88

CC(=O)C(O)CS  0
C[C@H](O)[C@@]1(O)CS1  40
C/C(O)=C(\O)CS  45